Computed reactions, easiest found (electronic energies, gas phase; reactants and products apart; closed-shell steps only)

reaction, barrier, reaction energy (kcal/mol)
CC(O)(S)CN.[C-]1=CCP=[O+]1 >> CC(O)(CN)/[S+]=C1\CC[P-]O1  31.6 ± 2.1  -55.1 ± 2.1
CC(=C=O)C[Si]1=CS1 >> C=C(C)C(=O)C1[Si-]=[S+]1  8.7 ± 0.6  -37.9 ± 0.6
CC(=C=O)C[Si]1=CS1 >> CC1(C=O)C[Si]1=C=S  18.8 ± 0.6  -0.6 ± 0.6
CC(=C=O)C[Si]1=CS1 >> CC(=C=O)/C=[SiH]\C=S  31.8 ± 0.6  +3.6 ± 0.6
CC(=C=O)C[Si]1=CS1 >> C=C(C)[Si]1=CS1.[C-]#[O+]  36.9 ± 0.6  -0.9 ± 0.6
CC(=C=O)C[Si]1=CS1 >> C[Si]1(C=S)CC1=C=O  51.9 ± 0.6  -16.4 ± 0.6
COC1C2=C1OC2 >> C=C1C(=O)C1OC  11.2 ± 0.6  -57.2 ± 0.4
C[C@@]1(CN)[C@H]2CN1O2 >> C=NC(C)(C=O)CN  19.1 ± 2.3  -77.3 ± 0.6
C1C[C@@H]2N[C@@H]2O1.CCOC(=N)Br >> CCO.N=C(Br)N1[C@@H]2OCC[C@@H]21  50.8 ± 0.9  +1.1 ± 0.9
C1C[C@@H]2N[C@@H]2O1.CCOC(=N)Br >> CCO[C@](N)(Br)[C@]12N[C@H]1CCO2  77.1 ± 0.8  -15.6 ± 0.8
N=CC1=CSCC1 >> C/C=C(/C=N)C=S  74.2 ± 0.5  +18.3 ± 0.5
N=CC1=CSCC1 >> C=CC(C=N)C=S  80.4 ± 0.5  +28.0 ± 0.5